Isomers, calculated energies in kcal/mol (gas phase, no zero-point energy; best shapes found; machine-learned potential)

isomer,energy
C=C(Br)C/C=C/C(N)Br,0
C[C@@]1(Br)C[C@H]1/C=C(\N)Br,5 ± 1
C=C(Br)CC[C@@H]1N[C@H]1Br,16 ± 1

isomer,energy
N#Cc1ccc(OC(F)(F)F)[nH]1,0
N#CC1C=CC(OC(F)(F)F)=N1,13 ± 1
N=C=C1C=CC(OC(F)(F)F)=N1,26 ± 1
N#CC=C=CC(=N)OC(F)(F)F,38 ± 1

isomer,energy
CN/C=C\C(CS)=[N+](\[O-])P,0
CN/C=C\C1(CS)PN1O,6 ± 1
CN/C=C\C(CS)[PH]#[N+][O-],8 ± 2
CN/C=C\C(P)(CS)N=O,10 ± 1
C/N=C/[C@@H]1N(O)[C@]1(P)CS,15 ± 1

isomer,energy
CC(=O)Nc1ccc(B(O)O)[nH]1,0
CC(=O)NC1C=CC(B(O)O)=N1,22 ± 1
CC(=O)/N=C1\C=CC(=[B-](O)O)[NH2+]1,46 ± 1
C[C@@]1(O)N[C@@]12C=CC(B(O)O)=N2,50 ± 1
CC(=O)[NH2+]C1=NC(=[B-](O)O)C=C1,51 ± 1
CC([O-])/N=C1\C=CC(B(O)O)=[NH+]1,77 ± 2

isomer,energy
NC(N)C#CCCBr,0
NC(N)C(Br)=C1CC1,3 ± 1
NC1N/C1=C/CCBr,6 ± 1
NC([NH3+])C#C[CH-]CBr,49 ± 1
NC1[C-]=C(CCBr)[NH2+]1,50 ± 1

isomer,energy
OC1=NSN=CC(=S)C1,0
N#CC(=S)C/C(O)=[NH+]\[S-],20 ± 1
O=C1CC(S)=C=NSN1,25 ± 1
OC1=NSN=C=C(S)C1,31 ± 1

isomer,energy
C=CCc1ccc(C(F)(F)F)[nH]1,0
FC(F)(F)C1=CC2CCCC2=N1,4 ± 1
C=CCC1C=CC(C(F)(F)F)=N1,18 ± 1

isomer,energy
C=C(C)c1ccc(OC(C)=O)[nH]1,0
C=CCc1ccc(OC(C)=O)[nH]1,5 ± 1
CC(=O)Oc1ccc(C2CC2)[nH]1,10 ± 1
CC(=O)OC1=NC(C2CC2)C=C1,21 ± 1
CC(=O)OC(=N)C=C=CC1CC1,47 ± 1

isomer,energy
CC(=S)C(O)=C=C=C(F)Br,0
C[C@@]12S[C@]1(/C=C(/F)Br)C2=O,4 ± 1
C/C(S)=C1/OC1=C=C(F)Br,35 ± 1

isomer,energy
C=C=C=C(C)[O-],0
C=C([O-])C#CC,4 ± 1
CC1=C=C([O-])C1,19 ± 1
[CH-]=C(O)C#CC,42 ± 1
C=C[C-]1OC1=C,44 ± 1
C/[C-]=C1\CC1=O,46 ± 1